Calculated reaction energies (gas phase, electronic energies; products apart; ±0.03 eV)

N#C/[CH:4]=C\[O:3][CH2:2]C=[CH2:1]>>N#C[CH:4](C=[O:3])[CH2:1]C=[CH2:2]
broken C2–O3; formed C1–C4
energy change -0.55 eV

C#C/[CH:4]=C/[O:3][CH2:2]C([SiH3])=[CH2:1]>>C#C[CH:4](C=[O:3])[CH2:1]C([SiH3])=[CH2:2]
broken C2–O3; formed C1–C4
energy change -0.52 eV

C#C/[CH:2]=C/O[CH2:1]C(=C)[SiH3]>>C#C[CH2:2]/C=[O+]\[CH-:1]C(=C)[SiH3]
broken C1–H3; formed C2–H3
energy change 1.78 eV

C=C([SiH3])[CH2:1]O/[CH:2]=C/C#[CH:3]>>C=C([SiH3])[C@@H:1]1O[C@H:2]1C=C=[CH2:3]
broken C1–H4; formed C1–C2, C3–H4
energy change 0.09 eV

C=C([SiH3])[CH2:1]O/[CH:2]=C/C#[CH:3]>>C=C([SiH3])[C@H:1]1O[C@H:2]1C=C=[CH2:3]
broken C1–H4; formed C1–C2, C3–H4
energy change 0.13 eV

C=C(CO/[CH:1]=C/C=[CH2:2])C(N)=O>>C=C(CO[CH:1]1C=C[CH2:2]1)C(N)=O
formed C1–C2
energy change 0.54 eV

O=[N+]([O-])/[CH:4]=C/[O:3][CH2:2]C=[CH2:1]>>O=[N+]([O-])[CH:4](C=[O:3])[CH2:1]C=[CH2:2]
broken C2–O3; formed C1–C4
energy change -0.61 eV

C=CCO/[CH:1]=C/[N+](=O)[O-:2]>>C=CCO[CH:1]1C=[N+]([O-])[O:2]1
formed C1–O2
energy change 0.84 eV

O=[N+]([O-])/C=[CH:4]/[O:3][CH2:2]C=[CH2:1]>>C([CH3:1])=[CH2:2].O=[N+]([O-])C=[C:4]=[O:3]
broken C2–O3, C4–H5; formed C1–H5
energy change 0.44 eV

C=CCO/C=[CH:1]/[N+](=O)[O-:2]>>C=CCOC=[C:1]=[N+]([O-])[OH:2]
broken C1–H3; formed O2–H3
energy change 1.70 eV

C=CCO/C=[CH:1]/[N+:2]([O-])=[O:3]>>C=CCO/C=[CH:1]/[O:3][N:2]=O
broken C1–N2; formed C1–O3
energy change 0.26 eV